[R]CCCl with nitrone (addition): computed barriers for 7 substituents R (gas phase, no zero-point energy; relative to separate molecules; lowest routes found; machine-learned potential, ±0.7 kcal/mol)

R = isopropenyl: C=C(C)CCCl.C=[N+](C)[O-] → C=C(C)C(CCl)CN(C)O

barrier, reaction energy (kcal/mol)
propynyl: 42.9, -21.0
fluoromethyl: 46.1, -19.5
methyl: 48.0, -20.7
aminomethyl: 44.5, -20.2
phenoxy: 46.5, -22.2
isopropenyl: 41.5, -20.8
dimethylamino: 45.3, -19.2